Calculated start, saddle point and product (electronic energies, gas phase; machine-learned potential, ±0.02 eV)

N#C/C=C/C[SiH3] → N=C=CC1C[SiH2]1

Start (Å)
C 1.362 0.595 0.829
C 0.694 0.321 -0.299
C -0.740 0.646 -0.519
Si -1.809 -0.903 -0.406
C 2.728 0.212 1.008
N 3.834 -0.094 1.166
H 0.893 1.117 1.651
H 1.213 -0.206 -1.092
H -0.883 1.080 -1.511
H -1.093 1.370 0.216
H -1.297 -1.914 -1.349
H -3.205 -0.571 -0.748
H -1.745 -1.439 0.966

Saddle point (Å), 3.21 eV above the start
C 1.106 0.722 0.829
C 0.373 0.733 -0.388
C -1.046 1.074 -0.525
Si -0.946 -0.858 -0.291
C 1.942 -0.357 0.867
N 2.003 -1.499 0.465
H 0.771 1.232 1.718
H 0.906 0.489 -1.299
H -1.369 1.466 -1.481
H -1.506 1.555 0.331
H 0.843 -1.698 0.166
H -1.507 -1.535 -1.472
H -1.619 -1.110 0.994

Product (Å), 1.65 eV from the start
C 1.213 0.461 0.338
C 0.165 0.540 -0.720
C -1.194 1.198 -0.330
Si -1.296 -0.589 -0.764
C 1.560 -0.670 0.909
N 1.959 -1.747 1.345
H 1.698 1.366 0.682
H 0.536 0.880 -1.681
H -1.572 1.954 -1.006
H -1.278 1.471 0.715
H 1.468 -2.079 2.171
H -1.850 -0.999 -2.060
H -1.462 -1.569 0.315

Changing bonds at start, saddle and product (Å; atoms numbered as listed): Si4–H11 1.48, 2.03, 4.30; C2–Si4 2.79, 2.07, 1.85; N6–H11 6.00, 1.21, 1.02


BC[C@@]1(N)CN[C@@]1(C)N → BCC(N)(CN)C(C)=N

Start (Å)
B -0.163 2.949 -0.186
C 0.527 1.569 -0.367
C -0.203 0.370 0.232
N -0.415 0.467 1.667
C -1.447 0.003 -0.595
N -0.610 -0.946 -1.369
C 0.376 -0.997 -0.249
C 0.120 -2.141 0.713
N 1.768 -0.997 -0.614
H -1.259 3.049 0.283
H 0.388 3.944 -0.542
H 0.636 1.444 -1.456
H 1.560 1.609 0.000
H -0.954 1.299 1.875
H 0.478 0.582 2.133
H -2.210 -0.471 0.026
H -1.897 0.794 -1.195
H -1.054 -1.832 -1.576
H 0.778 -2.076 1.578
H 0.310 -3.089 0.201
H -0.907 -2.131 1.068
H 2.088 -1.938 -0.800
H 1.906 -0.458 -1.457

Saddle point (Å), 2.23 eV above the start
B 0.058 2.843 -0.189
C 0.683 1.429 -0.348
C -0.112 0.257 0.238
N -0.553 0.457 1.616
C -1.335 -0.007 -0.689
N -0.833 -0.773 -1.785
C 0.610 -1.056 0.135
C 0.341 -2.142 1.103
N 1.553 -1.178 -0.770
H -0.986 3.032 0.353
H 0.641 3.779 -0.642
H 0.755 1.286 -1.440
H 1.725 1.439 -0.004
H -1.410 0.994 1.613
H 0.127 1.001 2.133
H -2.056 -0.539 -0.040
H -1.801 0.972 -0.933
H -1.566 -0.841 -2.487
H 0.722 -1.878 2.088
H 0.775 -3.083 0.772
H -0.739 -2.243 1.210
H 1.887 -2.113 -0.950
H 1.329 -0.634 -1.612

Product (Å), -0.32 eV from the start
B 0.091 2.729 -0.510
C 0.757 1.332 -0.383
C -0.066 0.190 0.219
N -0.545 0.476 1.573
C -1.339 -0.085 -0.624
N -1.151 -0.315 -2.043
C 0.722 -1.112 0.236
C 0.402 -2.109 1.315
N 1.556 -1.321 -0.709
H -1.012 2.962 -0.116
H 0.706 3.623 -1.003
H 1.203 1.032 -1.336
H 1.647 1.492 0.246
H -1.163 1.278 1.545
H 0.229 0.732 2.175
H -1.850 -0.943 -0.185
H -2.006 0.771 -0.499
H -0.890 0.542 -2.510
H 0.745 -1.749 2.283
H 0.877 -3.063 1.101
H -0.675 -2.244 1.407
H 1.963 -2.251 -0.620
H -0.386 -0.963 -2.192

Bond lengths, start to saddle to product (Å; atoms in order): N6–C7 1.49, 2.42, 3.06; N9–H23 1.01, 1.03, 2.47; N6–H23 2.56, 2.17, 1.01


CC(C)=CC(C)[SiH3] → C/C=C\C(C)(C)[SiH3] ([1,3] shift of a group)

Start (Å)
C -0.119 1.995 -1.844
C -0.201 0.933 -0.785
C -1.591 0.658 -0.290
C 0.912 0.328 -0.345
C 1.060 -0.719 0.734
C 0.466 -0.335 2.097
Si 0.490 -2.410 0.139
H -0.704 1.712 -2.721
H -0.535 2.936 -1.477
H 0.908 2.174 -2.156
H -2.276 0.575 -1.137
H -1.664 -0.257 0.288
H -1.949 1.486 0.327
H 1.839 0.626 -0.822
H 2.135 -0.847 0.888
H -0.622 -0.318 2.091
H 0.781 -1.044 2.864
H 0.808 0.658 2.392
H 1.169 -2.758 -1.125
H -0.969 -2.442 -0.086
H 0.820 -3.432 1.157

Saddle point (Å), 2.13 eV above the start
C 0.053 0.948 -2.189
C -0.173 0.534 -0.765
C -1.571 0.739 -0.244
C 0.959 0.298 0.047
C 1.098 -0.209 1.361
C 0.130 -0.107 2.504
Si 0.572 -1.620 -0.405
H -0.595 0.384 -2.865
H -0.170 2.008 -2.336
H 1.082 0.777 -2.502
H -2.280 0.683 -1.069
H -1.869 -0.005 0.492
H -1.682 1.725 0.219
H 1.906 0.403 -0.486
H 2.116 -0.458 1.630
H -0.849 0.250 2.199
H -0.006 -1.066 3.005
H 0.509 0.593 3.254
H 0.557 -1.834 -1.885
H -0.700 -1.989 0.225
H 1.671 -2.537 -0.001

Product (Å), 0.16 eV from the start
C 0.452 0.705 -1.998
C 0.054 -0.023 -0.705
C -1.387 0.353 -0.355
C 1.092 0.274 0.347
C 1.016 0.461 1.673
C -0.169 0.462 2.593
Si 0.148 -1.888 -0.995
H -0.223 0.450 -2.816
H 0.409 1.786 -1.849
H 1.467 0.451 -2.305
H -2.024 0.210 -1.228
H -1.799 -0.249 0.454
H -1.451 1.405 -0.067
H 2.099 0.293 -0.061
H 1.969 0.608 2.169
H -1.088 0.773 2.112
H -0.331 -0.534 3.012
H 0.013 1.133 3.431
H -0.752 -2.269 -2.107
H -0.265 -2.604 0.229
H 1.528 -2.279 -1.347

Changing bonds at start, saddle and product (Å; atoms numbered as listed): C5–Si7 1.88, 2.32, 3.66; C2–Si7 3.54, 2.31, 1.89